Computed reactions, easiest found (gas phase, no zero-point energy; products apart; closed-shell steps only)

reaction, barrier, reaction energy (kcal/mol)
C=C1C(Br)=CCC1(C)OC>>C=O.CC1=C(C)C(Br)=CC1  44.4 ± 0.7  +6.7 ± 0.7
C=C1C(Br)=CCC1(C)OC>>C=C/C(Br)=C1/CC1(C)OC  72.0 ± 2.1  +34.8 ± 0.7
C=C1C(Br)=CCC1(C)OC>>COC1(C)C=CC(Br)=C1C  76.4 ± 0.7  -1.5 ± 0.7
COCC(Cl)C#N>>CO/C=C/C#N.Cl  64.7 ± 0.5  +5.4 ± 0.5
COCC(Cl)C#N>>CO/C=C\C#N.Cl  64.8 ± 0.5  +6.8 ± 0.5
COCC(Cl)C#N>>COCC1(Cl)C=N1  85.2 ± 0.5  +36.2 ± 0.5
COCC(Cl)C#N>>N#CCCOCCl  87.4 ± 0.5  -9.0 ± 0.5
COCC(Cl)C#N>>N=C1COCC1Cl  95.1 ± 0.5  -3.8 ± 0.5
C=CC(C)(C=O)SCC>>C/C=C(/C)C=O.CC=S  38.1 ± 0.6  +16.9 ± 0.7
C=CC(C)(C=O)SCC>>C=C/C(C)=C\O.CC=S  43.8 ± 0.6  +25.4 ± 0.7
C=CC(C)(C=O)SCC>>C=C.C=CC(C)(S)C=O  72.0 ± 0.7  +25.9 ± 0.7
C=CC(C)(C=O)SCC>>C=S.CC/C=C(/C)C=O  88.1 ± 0.7  +23.1 ± 0.6
CC(N)CC#CCl>>C=C=CCl.CC=N  49.9 ± 0.5  +16.2 ± 0.5
CC(N)CC#CCl>>C=C=CCl.C=CN  57.8 ± 0.5  +19.2 ± 0.5
CC(N)CC#CCl>>C/C=C/C#CCl.N  62.1 ± 0.5  +14.0 ± 0.5
CC(N)CC#CCl>>C=CCC#CCl.N  72.3 ± 0.5  +19.4 ± 0.5
CC(N)CC#CCl>>CC#CCl.CC=N  76.4 ± 2.1  +18.6 ± 0.5
CC(N)CC#CCl>>CC1CC(Cl)=CN1  80.1 ± 2.1  -31.8 ± 0.5
CC(N)CC#CCl>>CC(C)(N)C#CCl  97.5 ± 0.6  -0.6 ± 0.5
CN/C(Br)=C(\S)B(C)C>>Br.CN=C=C(S)B(C)C  30.6 ± 0.7  +16.9 ± 0.7
CN/C(Br)=C(\S)B(C)C>>C/N=C(\Br)C(S)B(C)C  36.3 ± 0.7  -6.5 ± 0.6
CN/C(Br)=C(\S)B(C)C>>C/N=C(\Br)C(=S)B(C)C.[H][H]  61.1 ± 0.6  +27.4 ± 0.6
O=C(Br)[C@@H]1C(=O)[C@@H]1O>>O=CC(=O)/C=C(\O)Br  6.9 ± 0.6  -27.7 ± 0.6